Isomers by computed energy, kJ/mol (electronic energies, gas phase; best shapes found; ±3 kJ/mol)

C[C@@H]1C=C[C@H]([Si](C)(C)C)S1 < C[Si](C)(C)/C=C/CCC=S < C=CSC(C=C)[Si](C)(C)C
0, 87, 95